Calculated reactions, lowest barriers found (gas phase, electronic energies; reactants and products apart; closed-shell steps only; ±0.6 kcal/mol)

product, reaction energy, barrier (kcal/mol)

**C=NOC/C(CC)=N\C**
C=C(CC)N(C)CN=O	10.7	47.0  ([3,3] sigmatropic shift)
C=NOC/C(=C\C)NC	1.4	65.2  ([1,3] hydrogen shift)

---

**CCC1=NC[Si](C)(C)C1O**
C.CCC1=NC[Si](C)=C1O	43.4	88.3  (loss of methane)
CC/C=N/C[Si](C)(C)C=O	12.3	91.7

---

**C=C1OC1CF.N#CC1CN1**
C[C@@]1(N2C[C@@H]2C#N)O[C@@H]1CF	-32.2	52.1  (addition)

---

**C/C(C=O)=C1\C=CNC1**
CC1=COC/C1=C\C=N	8.0	35.8  ([1,7] shift of a group)
CC(C=O)C1=CC=NC1	2.3	88.6  ([1,5] hydrogen shift)
C=C(C=O)C1=CCNC1	12.0	91.3  ([1,5] hydrogen shift)
CC(=C=O)C1=CCNC1	13.0	102.0  ([1,5] hydrogen shift)